Isomers, calculated energies in kJ/mol (electronic energies, gas phase; best shapes found; ±2 kJ/mol)

isomer,energy
C[C@H]1CP(S)[C@H]1N,0
C[C@H]1CP1[C@H](N)S,67
C[C@H]1CP1[C@H]([NH3+])[S-],158

isomer,energy
C=C/C(Cl)=C(\C)S,0
C/C=C(/Cl)C(C)=S,1
C=C(S)/C(Cl)=C\C,16
CC1CC(S)=C1Cl,23
C=CC(Cl)C(=C)S,27
CC/C(Cl)=C1/CS1,34

isomer,energy
CC(=O)C(C)(O)NCS,0
CNC(O)(CS)C(C)=O,10
CC(=O)C(C)(CS)NO,137
C[C@]1(NO)CS[C@]1(C)O,168

isomer,energy
C[C@H]1C(=O)NC[C@@H]1O,0
CC1OCCNC1=O,33
C/C=C1\NCC(O)O1,111
C=COC(C)C(=N)O,127
C/C=C(/O)NCC=O,144

isomer,energy
C=NC(F)OOC(N)=O,0
C=NC(F)OOC(=N)O,67
CN1OC(=N)OOC1F,215

isomer,energy
COC1(O)CCNO1,0
C=CC(O)(OC)ON,61
CO[C@]1(ON)O[C@@H]1C,121